Lowest calculated barriers found (gas phase, no zero-point energy; relative to separate molecules; products apart, ions in contact; closed-shell steps only)

# CC[C@]1(Cl)OC[C@@H]1F
- C/C=C(\Cl)C(F)CO: barrier 67.7 ± 0.6 kcal/mol; reaction energy -6.3 ± 0.6 kcal/mol
- C/C=C(/Cl)C(F)CO: barrier 70.2 ± 0.6 kcal/mol; reaction energy -3.3 ± 0.6 kcal/mol
- CC/C(Cl)=C(\F)CO: barrier 95.6 ± 0.6 kcal/mol; reaction energy -3.1 ± 0.6 kcal/mol
# CC1=C=C(C)OC(C)C1
- C=C(C)C#CC.CC=O: barrier 35.2 ± 0.4 kcal/mol; reaction energy +2.9 ± 0.4 kcal/mol  (retro-[4+2] cycloaddition)
- C=CC.CC#CC(C)=O: barrier 35.9 ± 0.4 kcal/mol; reaction energy +3.4 ± 0.4 kcal/mol  (retro-[4+2] cycloaddition)
- C=CC/C(C)=C\C(C)=O: barrier 78.1 ± 0.4 kcal/mol; reaction energy -34.0 ± 0.4 kcal/mol
# C/C(=C/Cl)CF.C/N=C(/C)CS
- C=N[C@](C)(CS)[C@H](Cl)[C@H](C)CF: barrier 35.2 ± 0.8 kcal/mol; reaction energy -18.8 ± 0.8 kcal/mol  (addition)
- C=N[C@](C)(CS)[C@](C)(CF)CCl: barrier 38.6 ± 0.9 kcal/mol; reaction energy -15.1 ± 0.8 kcal/mol  (addition)
- C/N=C(/C)CSC(C)(CF)CCl: barrier 45.7 ± 0.9 kcal/mol; reaction energy -23.6 ± 0.8 kcal/mol  (addition)
- C=N[C@](C)(CS)[C@@](C)(CF)CCl: barrier 46.4 ± 0.9 kcal/mol; reaction energy -15.2 ± 0.9 kcal/mol  (addition)
# F[C@H]1S[C@@H]2CC[C@H]1O2
- F[C@@H](S)[C@H]1CC=CO1: barrier 55.5 ± 0.6 kcal/mol; reaction energy +14.5 ± 0.6 kcal/mol
- O[C@@H]1CC=CS[C@@H]1F: barrier 73.1 ± 0.6 kcal/mol; reaction energy +3.5 ± 0.6 kcal/mol
- O[C@H]1CC=C[C@@H](F)S1: barrier 83.7 ± 0.6 kcal/mol; reaction energy +6.7 ± 0.6 kcal/mol
- F[C@H]1S[C@H]2CO[C@@H]1C2: barrier 84.0 ± 0.6 kcal/mol; reaction energy +5.6 ± 0.6 kcal/mol
# OC1=N[C@H]2N[C@H]2OC1
- O=C1CO[C@@H]2N[C@@H]2N1: barrier 38.8 ± 0.6 kcal/mol; reaction energy -9.1 ± 0.6 kcal/mol  ([1,3] hydrogen shift)
- C=C(O)/N=C/NC=O: barrier 54.8 ± 0.6 kcal/mol; reaction energy -21.9 ± 0.6 kcal/mol
- N=C1C=NC(O)CO1: barrier 55.9 ± 0.6 kcal/mol; reaction energy -14.6 ± 0.6 kcal/mol
- OC1COC=NC=N1: barrier 62.3 ± 0.6 kcal/mol; reaction energy -9.9 ± 0.6 kcal/mol
- OC/C(O)=N\C1C=N1: barrier 65.3 ± 0.6 kcal/mol; reaction energy +21.1 ± 0.6 kcal/mol
# C/C(N)=C(/C)C1(Br)CC1
- CC(=C1CC1)C(C)(N)Br: barrier 22.0 ± 0.6 kcal/mol; reaction energy +8.0 ± 0.6 kcal/mol  ([1,3] shift of a group)
- CC1=C(Br)CCC1(C)N: barrier 56.9 ± 0.6 kcal/mol; reaction energy -22.6 ± 0.6 kcal/mol  ([1,3] shift of a group)
- C=C(N)/C(C)=C(\Br)CC: barrier 67.9 ± 0.6 kcal/mol; reaction energy -5.3 ± 0.6 kcal/mol
# CO[SiH2-](Cl)ON=O
- CO[SiH]([O-])Cl.N=O: barrier 29.8 ± 0.6 kcal/mol; reaction energy -23.9 ± 2.1 kcal/mol
- CON=O.[O-][SiH2]Cl: barrier 42.6 ± 0.5 kcal/mol; reaction energy +19.9 ± 0.5 kcal/mol
# O=C=C=C1CC2CC2=N1
- [C-]#[N+]C(=C=C=O)CC=C: barrier 14.5 ± 0.6 kcal/mol; reaction energy -21.9 ± 0.6 kcal/mol
- O=C=C1C/C1=N\C1=CC1: barrier 53.2 ± 0.6 kcal/mol; reaction energy +22.2 ± 0.7 kcal/mol  ([1,5] shift of a group)
- C=C1C=NC(=C=C=O)C1: barrier 65.4 ± 2.1 kcal/mol; reaction energy -50.4 ± 0.6 kcal/mol
- O=C=CC1=NC2=CC2C1: barrier 73.4 ± 0.6 kcal/mol; reaction energy -6.2 ± 0.6 kcal/mol  ([1,5] hydrogen shift)
- O=C=CC1=NC2=C(C1)C2: barrier 80.5 ± 0.6 kcal/mol; reaction energy -0.4 ± 0.6 kcal/mol  ([1,5] hydrogen shift)